Lowest calculated barriers found (gas phase, electronic energies; relative to the pair in contact; products in contact; from a machine-learned potential, ±0.7 kcal/mol)

reactant: CC(=O)/C=C\c1ccc(Cl)cc1.[C-]#N
product: C/C([O-])=C\C(C#N)c1ccc(Cl)cc1
barrier: 12.0 kcal/mol
reaction energy: -8.3 kcal/mol

---

reactant: C=CC(=O)CCl.[C-]#N
product: C=CC([O-])(C#N)CCl
barrier: 4.9 kcal/mol
reaction energy: 1.4 kcal/mol

reactant: C=CC(=O)CCl.[C-]#N
product: C#N.C=C/C([O-])=C/Cl
barrier: 11.1 kcal/mol
reaction energy: -5.1 kcal/mol

reactant: C=CC(=O)CCl.[C-]#N
product: C#N.C=C=C([O-])CCl
barrier: 23.4 kcal/mol
reaction energy: 21.2 kcal/mol

reactant: C=CC(=O)CCl.[C-]#N
product: N#C[C@@H]1C[C@@]1([O-])CCl
barrier: 31.5 kcal/mol
reaction energy: 1.6 kcal/mol

reactant: C=CC(=O)CCl.[C-]#N
product: [CH2-]C(C#N)C(=O)CCl
barrier: 32.6 kcal/mol
reaction energy: 31.2 kcal/mol

---

reactant: C=CC(=O)CCOC.[CH2-]C#N
product: COCC/C([O-])=C\CCC#N
barrier: 4.9 kcal/mol
reaction energy: -23.5 kcal/mol

---

reactant: C=CC(=O)CCC(C)=O.[CH2-]C#N
product: C=CC(=O)C/C=C(/C)[O-].CC#N
barrier: 13.5 kcal/mol
reaction energy: -8.6 kcal/mol

reactant: C=CC(=O)CCC(C)=O.[CH2-]C#N
product: CC#N.[CH-]=CC(=O)CCC(C)=O
barrier: 26.7 kcal/mol
reaction energy: 20.9 kcal/mol

reactant: C=CC(=O)CCC(C)=O.[CH2-]C#N
product: C=CC(=C)[O-].CC(=O)CCC#N
barrier: 64.3 kcal/mol
reaction energy: -8.2 kcal/mol